[1,3] hydrogen shift, calculated barrier and reaction energy (electronic energies, gas phase; closed-shell steps only; machine-learned potential)

barrier, reaction energy in kcal/mol
CC(=O)CC[O+](C)C(C)=O → C=C(O)[O+](C)CCC(C)=O: 86.5 ± 0.5, 20.9 ± 0.4
N[C@@]12CCCC[C@@H]1NC2=O → N[C@@]12CCCC[C@@H]1N=C2O: 65.9 ± 0.7, 15.8 ± 0.7
C=C1SCB(SC)SC1O → [CH-]=C1[SH+]CB(SC)SC1O: 82.9 ± 0.7, 82.3 ± 0.7
NC(N)=C(F)Cl → [NH-]/C([NH3+])=C(/F)Cl: 56.3 ± 0.4, 45.6 ± 0.4
CNC(=S)C(C)O → C/N=C(/S)C(C)O: 44.3 ± 0.5, 18.4 ± 0.5
C=CC(O/C=C/C#CC)[N+](=O)[O-] → C=C/C(O/C=C/C#CC)=[N+](/[O-])O: 63.6 ± 0.8, 10.1 ± 0.9
C=CC(O/C=C/Cl)S(C)=O → C=CC(O/C=C/Cl)[S+]([CH2-])O: 52.0 ± 0.7, 27.0 ± 0.7
C/C=N/S/N=C(\N)C(C)O → C=CNS/N=C(\N)C(C)O: 68.6 ± 0.7, 6.6 ± 0.7
CNS[C@@H](C)[C@@H](C)N → CNS[C-](C)C(C)[NH3+]: 66.7 ± 0.6, 54.1 ± 0.6
CC=C=C(/C=C\O)CC → C=C/C=C(\C=C/O)CC: 75.7 ± 0.4, -11.2 ± 0.4
C=C(C)NC#C/N=C\Br → C=C([CH2-])[NH2+]C#C/N=C\Br: 87.8 ± 0.7, 81.2 ± 0.6
C=CC#C/C=C(/C)NC → C=CC#CCC(=C)NC: 74.9 ± 0.6, 6.3 ± 0.6
CC1C=C=C(N)N(C)C1 → CC1C=CC(=N)N(C)C1: 22.2 ± 0.6, -44.5 ± 0.6
O=C1CNOC(=S)C1 → O=C1C=C(S)ONC1: 53.4 ± 0.6, 4.1 ± 0.6
C=CC(C=C)O/C=C/N → C=CC(C=C)OCC=N: 65.1 ± 0.6, -1.9 ± 0.6